Isomers by computed energy, kJ/mol (electronic energies, gas phase; best shapes found; ±1.5 kJ/mol)

isomer,energy
C[Si](C)(C)O,0
CC[SiH](C)O,60
C[SiH](C)CO,218